Loss of methanol, calculated (electronic energies, gas phase; products apart; closed-shell steps only)

barrier, reaction energy in kcal/mol
CON1[C@@H](F)O[C@H](SC)[C@H]1S → CO.CS[C@H]1O[C@H](F)NC1=S: 77.5 ± 0.8, -34.5 ± 0.8
CC/C(N)=C(\S)CO → CCC(N)=C=S.CO: 92.5 ± 0.6, 34.3 ± 0.6
CO[C@](O)(C#N)CN[Si@@H](C)N → CO.C[SiH](N)NCC(=O)C#N: 48.2 ± 0.8, 18.4 ± 0.8
CO[C@H]1C=CO[C@@](C)(Cl)[SiH2]1 → CC1(Cl)OC=CC=[SiH]1.CO: 61.9 ± 0.7, 27.8 ± 0.7
COC(C)CN[SiH2]S → C/C=C/N[SiH2]S.CO: 74.9 ± 0.6, 13.9 ± 0.6
C#CC#CC(O)CO → C#CC#CC=O.CO: 97.5 ± 0.3, 20.7 ± 0.3